[1,6] hydrogen shift: 6 computed examples (electronic energies, gas phase; closed-shell steps only; machine-learned potential, ±0.6 kcal/mol)

barrier, reaction energy in kcal/mol
- O=P(O)(O)O/C=C\S → O[P+](O)(O)O/C=C\[S-]: 15.4, 14.9
- [N-]=[N+]=N/C=C\C=O → N=N/N=C\C=C=O: 45.0, 7.6
- COC/C=C\N=[N+]=[N-] → CO/C=C/C=N\N=N: 46.8, 3.3
- [N-]=[N+]=N/C=C\C1CO1 → N=N/N=C\C=C1/CO1: 55.9, 17.0
- C#CC/C=C/N=[N+]=[N-] → C#C/C=C/C=N\N=N: 79.3, 9.4
- CC/C=C/N=[N+]=[N-] → C/C=C\C=N/N=N: 80.7, 11.7